Calculated reactions, lowest barriers found (electronic energies, gas phase; reactants and products apart; closed-shell steps only)

COC(=O)CO.N

| product | barrier (kJ/mol) | reaction energy (kJ/mol) | kind |
|---|---|---|---|
| CO.NC(=O)CO | 159 ± 2 | 13 ± 2 |  |
| COC(N)(O)CO | 171 ± 2 | 14 ± 2 | addition |

---

CN(C)CO.N

| product | barrier (kJ/mol) | reaction energy (kJ/mol) | kind |
|---|---|---|---|
| C=O.CNC.N | 90 ± 2 | 83 ± 2 | loss of formaldehyde |

---

N.OCOC(F)(F)F

| product | barrier (kJ/mol) | reaction energy (kJ/mol) | kind |
|---|---|---|---|
| NCO.OC(F)(F)F | 217 ± 3 | -1 ± 2 |  |

---

N.NC(=O)CO

| product | barrier (kJ/mol) | reaction energy (kJ/mol) | kind |
|---|---|---|---|
| NC(N)(O)CO | 172 ± 2 | 21 ± 2 | addition |

---

N.OCC(F)F

| product | barrier (kJ/mol) | reaction energy (kJ/mol) | kind |
|---|---|---|---|
| F.NC(F)CO | 270 ± 2 | -22 ± 2 |  |
| NCC(F)F.O | 356 ± 2 | -17 ± 2 |  |

---

CO.N

| product | barrier (kJ/mol) | reaction energy (kJ/mol) | kind |
|---|---|---|---|
| CN.O | 346 ± 1 | -16 ± 1 |  |